Loss of nitrogen, calculated (gas phase, no zero-point energy; products apart; closed-shell steps only)

barrier, reaction energy in kcal/mol
N=NC1CC1=C=O → N#N.O=CC1=CC1: 24 ± 1, -35 ± 1
COC1=NN=NC1 → COC1=NC1.N#N: 41 ± 2, -17 ± 1
C[C@@H](Cl)C/C=C(\N)[C@H](C)N=N → C/C=C(\N)CCC(C)Cl.N#N: 13 ± 1, -52 ± 1
N=NC1CC1=C=O → C=CC=C=O.N#N: 41 ± 1, -70 ± 1
CC(=S)C(C)(N)CN=N → C[C@@]1(N)C[C@]1(C)S.N#N: 31 ± 1, -43 ± 1
S=C(S)C1N=N1 → N#N.S=C=CS: 28 ± 1, -44 ± 1